Isomers by computed energy, kcal/mol (gas phase, no zero-point energy; best shapes found; from a machine-learned potential, ±0.4 kcal/mol)

isomer,energy
O=C=C=CC=S,0.0
O=C1SC12C=C2,21.9
O=C1SC2C=C12,33.7